Loss of ethane, calculated barrier and reaction energy (electronic energies, gas phase; products apart; closed-shell steps only; from a machine-learned potential)

barrier, reaction energy in eV
CCN(O)/C(C=O)=C(/C)NC | C/N=C(C)/C(C=O)=N/O.CC | 2.77 ± 0.03 | 0.48 ± 0.03
CCC(Cl)/C(F)=C\O | CC.O=C/C(F)=C\Cl | 3.31 ± 0.03 | 0.78 ± 0.02
CCC(P)B(N)O | CC.NB(O)C=P | 3.50 ± 0.09 | 0.82 ± 0.02
C=C(CC)/C(=C\N)CC | C=C=C(C=N)CC.CC | 3.54 ± 0.03 | 1.31 ± 0.03
CC[C@H](OC)[C@@H](SC)C(=O)S | CC.CO/C=C(\SC)C(=O)S | 3.99 ± 0.03 | 0.71 ± 0.03
CCC(C)(N)OPN | CC.CC(=N)OPN | 4.31 ± 0.02 | 0.51 ± 0.02
CC[SiH2]C(C)(N)CC | CC.CC[SiH2]C(C)=N | 4.35 ± 0.02 | 0.68 ± 0.02
C/C=C(\C)[C@H](Br)[C@@H](N)CC | C/C=C(\C)C(Br)C=N.CC | 4.56 ± 0.03 | 0.80 ± 0.03
C=C(C)C(C)OC(=N)CC | C=C(C)C(C)OC#N.CC | 4.58 ± 0.03 | 1.10 ± 0.03
C=C(CC)C[SiH3] | C#CC[SiH3].CC | 4.97 ± 0.02 | 1.54 ± 0.02